Calculated start, saddle point and product (gas phase, electronic energies; ±0.02 eV)

C=CNOC(=O)Cl → N=CCOC(=O)Cl ([3,3] sigmatropic shift)

Start (Å)
C 1.38 1.45 -0.17
C 1.05 0.16 -0.10
N -0.12 -0.31 -0.77
O -0.62 -1.44 -0.03
C -1.74 -1.22 0.70
O -2.26 -2.11 1.28
Cl -2.31 0.42 0.76
H 2.29 1.80 0.28
H 0.74 2.15 -0.69
H 1.64 -0.58 0.44
H 0.14 -0.76 -1.64

Saddle point (Å), 0.84 eV above the start
C 0.96 0.74 0.77
C 1.20 -0.13 -0.26
N 0.39 -0.02 -1.32
O -1.12 -1.06 -0.85
C -1.52 -0.49 0.22
O -0.97 -0.51 1.31
Cl -2.97 0.51 0.02
H 1.47 0.66 1.71
H 0.29 1.57 0.61
H 1.88 -0.97 -0.13
H 0.58 -0.74 -2.01

Product (Å), -1.59 eV from the start
C 0.23 0.35 0.52
C 1.26 0.23 -0.57
N 1.38 1.17 -1.41
O -2.12 -2.28 0.75
C -1.67 -1.19 0.63
O -0.37 -0.94 0.70
Cl -2.72 0.20 0.34
H 0.70 0.61 1.47
H -0.50 1.11 0.25
H 1.87 -0.67 -0.55
H 2.13 0.97 -2.07

Changing bonds at start, saddle and product (Å; atoms numbered as listed): N3–O4 1.44, 1.89, 5.37; C1–O6 5.29, 2.37, 1.44